Computed reactant, transition state and product (electronic energies, gas phase; ±0.8 kcal/mol)

C=C1C[C@H](S)[C@@H]1C#COCBr → C=C(C=C=COCBr)CC=S

Start (Å)
C -1.993 -2.402 -0.647
C -1.560 -1.156 -0.506
C -1.597 0.088 -1.365
C -1.545 0.903 -0.052
S -0.651 2.453 0.025
C -1.039 -0.382 0.702
C 0.409 -0.431 0.842
C 1.610 -0.428 0.920
O 2.920 -0.420 1.023
C 3.480 0.863 0.926
Br 3.398 1.553 -0.892
H -2.416 -2.743 -1.582
H -1.933 -3.109 0.169
H -0.674 0.213 -1.933
H -2.453 0.238 -2.018
H -2.553 1.130 0.295
H 0.511 1.979 -0.445
H -1.531 -0.586 1.652
H 2.944 1.574 1.545
H 4.526 0.772 1.183

Saddle point (Å), 26.4 kcal/mol above the start
C -2.030 -2.370 -0.940
C -1.550 -1.193 -0.561
C -1.579 0.176 -1.181
C -1.461 0.882 0.176
S -0.462 2.250 0.421
C -0.950 -0.798 0.768
C 0.432 -0.743 0.904
C 1.396 0.082 0.944
O 2.720 0.116 1.140
C 3.361 1.201 0.540
Br 3.440 1.020 -1.398
H -2.503 -2.494 -1.905
H -1.954 -3.237 -0.299
H -0.682 0.376 -1.769
H -2.461 0.431 -1.765
H -2.392 0.926 0.735
H 0.809 1.192 0.732
H -1.505 -1.052 1.667
H 2.843 2.137 0.730
H 4.380 1.205 0.898

Product (Å), -15.7 kcal/mol from the start
C -2.426 -2.033 -0.556
C -1.462 -1.137 -0.305
C -1.223 0.054 -1.197
C -1.829 1.292 -0.596
S -1.095 2.717 -0.413
C -0.630 -1.261 0.896
C 0.405 -0.488 1.135
C 1.410 0.317 1.349
O 2.699 -0.027 0.990
C 3.408 1.001 0.406
Br 2.872 1.314 -1.459
H -3.046 -1.958 -1.438
H -2.607 -2.862 0.114
H -0.161 0.218 -1.373
H -1.714 -0.121 -2.158
H -2.864 1.175 -0.276
H 1.298 1.275 1.845
H -0.893 -2.039 1.605
H 3.256 1.956 0.904
H 4.451 0.713 0.368

Changing bonds at start, saddle and product (Å; atoms numbered as listed): C4–C6 1.57, 1.85, 3.19; S5–H17 1.34, 1.68, 3.59; C8–H17 2.98, 1.27, 1.08